Hydrogen shift: 6 computed examples (gas phase, no zero-point energy; closed-shell steps only)

reaction energy, barrier in kcal/mol
C[C@H]1C[C@H]2CN[C@@H]1N2>>C[C@H]1[CH-][C@H]2CN[C@@H]1[NH2+]2  73 ± 1  78 ± 1
[SiH3]N1CCCC1>>[SiH3][NH+]1C[CH-]CC1  76 ± 1  79 ± 1
c1ccc(Cc2cncs2)cc1>>C1=CC/C(=C\c2cncs2)C=C1  26 ± 1  95 ± 1
CCC1=NNC=CC1C>>CCC1=C(C)C=C[NH2+][N-]1  35 ± 1  45 ± 1
BrC1=NC2=CCC2NO1>>BrC1[N-]C2=CCC2=[NH+]O1  27 ± 1  75 ± 1
C/C=C1/NC=C(C)C2N=C12>>C/C=C1/[N-]C=C(C)C2[NH+]=C12  23 ± 2  72 ± 1